Isomers, calculated energies in kJ/mol (gas phase, no zero-point energy; best shapes found; ±3 kJ/mol)

isomer,energy
C=C1C=C(CC)C1=S,0
C#C/C=C(\C=S)CC,40
C=C=CC(=C=S)CC,56
C=C/C=C1/C(=S)C1C,87
C#CCSC#CCC,138
C#CC1C(S)=C1CC,179

---

isomer,energy
CC[C@@]1(C)C=N[C@@H](N)S1,0
CCC(=S)C(C)NC=N,36
CCC(=S)C(C)/N=C/N,38
CC/C(S)=C(C)\N=C\N,39
C/C=C(\S)C(C)/N=C/N,50

---

isomer,energy
CCC(=C=S)CO,0
C=C=C(O)SCC,56
CCSC#CCO,61

---

isomer,energy
C=N[C@]1(C(=C)C)C[C@H](F)N1,0
C=NN1C(=C(C)C)CC1F,53
C=C(C)[C@@]12C[C@H](F)N1N2C,132
C=C(C)[C-]1CC(F)/[N+]1=N/C,147

---

isomer,energy
O=C1COC(F)=C1F,0
O=C=C(F)C(=O)CF,50
O=C(F)/C(F)=C1\CO1,84

---

isomer,energy
CSC1(C)CC(=O)CN1O,0
C[C@@]1(O)CS[C@](C)(N=O)C1,14
CSC(C)(CC(C)=O)N=O,55
C=C(O)CC(C)(N=O)SC,99